Isomers by computed energy, kcal/mol (gas phase, no zero-point energy; best shapes found; ±0.6 kcal/mol)

| isomer | energy |
|---|---|
| CC1=C(O)C(S)CCC1 | 0.0 |
| C[C@H]1CCC[C@@H]2S[C@]12O | 4.2 |
| CC(=C=O)CCCCS | 20.7 |

| isomer | energy |
|---|---|
| OC(F)OCCNCS | 0.0 |
| NCCOC(F)OCS | 7.9 |
| [NH3+]C[CH-]OC(F)OCS | 67.9 |

| isomer | energy |
|---|---|
| NC(C[SiH2]F)C(F)F | 0.0 |
| NC(C[SiH3])C(F)(F)F | 37.9 |
| NC(F)C(F)(F)C[SiH3] | 42.3 |

| isomer | energy |
|---|---|
| N[C@H](F)[C@H](F)CC(F)(F)F | 0.0 |
| NC(CC(F)(F)F)C(F)F | 0.2 |
| NC(C(F)F)C(F)(F)CF | 17.0 |